Easiest reactions found, calculated (gas phase, no zero-point energy; reactants and products apart; closed-shell steps only; from a machine-learned potential)

Reactions of F[B-](F)(F)[OH+]CS

| product | reaction energy (kcal/mol) | barrier (kcal/mol) | kind |
|---|---|---|---|
| F.FB(F)OCS | 15.3 ± 0.5 | 30.9 ± 0.5 | loss of hydrogen fluoride |
| C=[O+][B-](F)(F)F.S | 19.9 ± 0.5 | 37.9 ± 0.5 | loss of hydrogen sulfide |
| C=S.[OH2+][B-](F)(F)F | 18.6 ± 0.5 | 52.6 ± 0.5 |  |

* * *

Reactions of CS[C@](N)(O)[C@@H](C)N=O

| product | reaction energy (kcal/mol) | barrier (kcal/mol) | kind |
|---|---|---|---|
| C/C=N/O.CSC(N)=O | -22.6 ± 0.6 | 24.1 ± 0.6 |  |
| C/C=N\O.CSC(N)=O | -22.5 ± 0.6 | 25.0 ± 0.6 |  |
| CC(N=O)C(N)=O.CS | -3.6 ± 0.6 | 34.6 ± 0.6 | loss of methanethiol |
| CSC(=O)C(C)N=O.N | 0.6 ± 0.6 | 38.4 ± 0.6 | loss of ammonia |
| CC(N=O)C(=N)O.CS | 9.1 ± 0.6 | 44.5 ± 0.6 | loss of methanethiol |
| CSC(=N)C(C)N=O.O | 7.8 ± 0.6 | 55.7 ± 0.6 | loss of water |

* * *

Reactions of CN(C)C12O[S+]1[C-]2N.CN1SC1=O

| product | reaction energy (kcal/mol) | barrier (kcal/mol) | kind |
|---|---|---|---|
| CN(C)[C@@]1([C@@]2(O)SN2C)OSC1=N | -19.2 ± 0.9 | 13.3 ± 0.9 |  |

* * *

Reactions of COP(C)C(C)(C)N

| product | reaction energy (kcal/mol) | barrier (kcal/mol) | kind |
|---|---|---|---|
| C=PC(C)(C)N.CO | 39.6 ± 0.6 | 60.9 ± 0.6 | loss of methanol |
| C=C(C)P(C)OC.N | 14.8 ± 0.6 | 72.0 ± 0.6 | loss of ammonia |
| C.COP(C)C(C)=N | 13.4 ± 0.6 | 79.5 ± 2.1 | loss of methane |
| C=O.CPC(C)(C)N | 30.9 ± 0.6 | 82.0 ± 0.6 | loss of formaldehyde |

* * *

Reactions of COC(=C=O)N(C)C(C)C

| product | reaction energy (kcal/mol) | barrier (kcal/mol) | kind |
|---|---|---|---|
| C/N=C(\C=O)OC.C=CC | -2.9 ± 0.7 | 47.7 ± 0.7 | loss of propene |
| C=O.CC(C)N(C)C#CO | 33.9 ± 0.7 | 59.8 ± 0.7 | loss of formaldehyde |
| CO/C(=N\C(C)C)C(C)=O | -35.7 ± 0.7 | 62.3 ± 0.7 | [1,3] shift of a group |

* * *

Reactions of C=C(CN)C1(C)CCCC1

| product | reaction energy (kcal/mol) | barrier (kcal/mol) | kind |
|---|---|---|---|
| CC1(C2(C)CN2)CCCC1 | 6.8 ± 0.7 | 73.3 ± 0.7 |  |
| C=CC1(C)CCCC1.C=N | 22.2 ± 0.7 | 104.4 ± 0.7 |  |

* * *

Reactions of CCC(S)(CO)OCOC

| product | reaction energy (kcal/mol) | barrier (kcal/mol) | kind |
|---|---|---|---|
| CCC(=S)CO.COCO | 10.5 ± 0.7 | 39.7 ± 0.7 |  |
| C/C=C(\CO)OCOC.S | 24.4 ± 0.7 | 55.5 ± 0.7 | loss of hydrogen sulfide |
| C/C=C(/S)CO.COCO | 16.2 ± 0.7 | 69.2 ± 0.7 |  |

* * *

Reactions of C1=C2NOC2=CC1.CNSC(=N)N

| product | reaction energy (kcal/mol) | barrier (kcal/mol) | kind |
|---|---|---|---|
| CNSC(=N)NC12CCC=C1ON2 | -25.1 ± 0.9 | 30.4 ± 0.9 | addition |
| CNSC(=N)N[C@H]1CC=C2ON[C@@H]21 | -24.2 ± 0.9 | 35.6 ± 0.9 | addition |

* * *

Reactions of CC(O)(S)S.NC1=[NH+][C-]=CC1

| product | reaction energy (kcal/mol) | barrier (kcal/mol) | kind |
|---|---|---|---|
| CC(O)(S)S.NC1=NC=CC1 | -53.8 ± 0.8 | -8.5 ± 0.8 |  |

* * *

Reactions of C[C@]12CC[C@@H](N=O)B1[C@H]2S

| product | reaction energy (kcal/mol) | barrier (kcal/mol) | kind |
|---|---|---|---|
| C[C@]12CC[C@H]1N1OB1[C@H]2S | -43.5 ± 0.7 | 29.2 ± 0.7 |  |

* * *

Reactions of CC1(O)ONCOS1

| product | reaction energy (kcal/mol) | barrier (kcal/mol) | kind |
|---|---|---|---|
| C=[NH+][O-].CC(=O)SO | 13.0 ± 0.6 | 38.5 ± 0.6 |  |
| CC(=O)ONCOS | -4.2 ± 0.6 | 40.4 ± 0.6 |  |
| CC(=O)SOCNO | -2.6 ± 0.6 | 44.3 ± 0.6 |  |
| C=C(O)SOCNO | 15.2 ± 0.6 | 64.2 ± 0.6 |  |

* * *

Reactions of C/N=N\C(O)Br

| product | reaction energy (kcal/mol) | barrier (kcal/mol) | kind |
|---|---|---|---|
| Br.C/N=N\C=O | 11.3 ± 0.5 | 30.4 ± 0.4 | loss of hydrogen bromide |
| C=N/N=C/Br.O | 3.0 ± 0.4 | 62.5 ± 0.5 | loss of water |